[1,3] hydrogen shift, calculated barrier and reaction energy (gas phase, no zero-point energy; closed-shell steps only; machine-learned potential, ±0.5 kcal/mol)

(barrier, reaction energy; kcal/mol)
- [C-]#[N+]CS(C)=O → [C-]#[N+][CH-][S+](C)O: 45.1, 22.3
- COC(=O)C(C)Cl → CO/C(O)=C(/C)Cl: 74.4, 27.5
- NCC(Cl)CCl → [NH3+]C[C-](Cl)CCl: 64.5, 61.2
- CC(=O)C(C)Cl → C/C(O)=C(/C)Cl: 68.9, 10.5
- CNC(N=O)C(F)=S → CN/C(N=O)=C(\F)S: 54.1, -1.4
- N=CN[C@@]1(O)CCO[C@@H]1N → N/C=N/[C@@]1(O)CCO[C@@H]1N: 51.0, 3.1